Calculated relative energies of isomers, kcal/mol (gas phase, electronic energies; best shapes found; ±0.6 kcal/mol)

C=C1CC(P)C(F)=N1 < C=C/N=C(\F)C(C)=P < C=C/N=C(/F)C(=C)P < C=C=N/C(F)=C(\C)P
0.0, 13.6, 21.5, 29.6